Calculated relative energies of isomers, eV (gas phase, electronic energies; best shapes found; ±0.02 eV)

C=C1C(Br)CCN1C < CN1CC[C@H]2C[C@]21Br < CC1CC=[N+](C)[C-]1Br < C[NH+]1C[CH-]C2CC21Br
0.00, 0.79, 1.35, 3.98